Isomers, calculated energies in kcal/mol (gas phase, electronic energies; best shapes found; ±0.5 kcal/mol)

isomer,energy
C=C(C)C(C)Br,0
CC(C)=C(C)Br,0
C/C=C(/C)CBr,1
C[C@H]1C[C@@]1(C)Br,9
C[C@H]1C[C@]1(C)Br,9

isomer,energy
CC1(C#N)CNC(=O)O1,0
CC(O)(C#N)CN=C=O,13
C=NC(=O)N=C=C(C)O,60